Isomers by computed energy, kcal/mol (electronic energies, gas phase; best shapes found; machine-learned potential, ±0.6 kcal/mol)

| isomer | energy |
|---|---|
| CC(=S)/C=C(/C)Cl | 0.0 |
| CC(=S)/C=C(\C)Cl | 0.9 |
| C=C(Cl)/C=C(/C)S | 4.5 |
| C=C(S)/C=C(\C)Cl | 5.2 |
| CC1(S)C=C(Cl)C1 | 12.9 |

| isomer | energy |
|---|---|
| CC#CCBr | 0.0 |
| C=C=C(C)Br | 1.0 |
| BrCC1=CC1 | 21.5 |

| isomer | energy |
|---|---|
| NCC1=CCC(O)C1 | 0.0 |
| C=C(CN)C(C)C=O | 7.6 |
| C/C(=C/CC=O)CN | 8.5 |
| C=C(CN)C/C=C/O | 16.3 |
| C=C(CN)[C@@H]1C[C@H]1O | 26.0 |
| C[C@]1([C@@H]2C[C@H]2O)CN1 | 32.9 |

| isomer | energy |
|---|---|
| O=C1CO[C@@]2(F)N[C@@H]12 | 0.0 |
| OC1=CO[C@@]2(F)N[C@@H]12 | 10.6 |
| O=C(CO)C1N=C1F | 18.4 |
| [O-]C1=CO[C@@]2(F)[NH2+][C@@H]12 | 45.3 |
| OC1=C2NC2(F)OC1 | 53.8 |